Computed reactions and their energies (gas phase, no zero-point energy; reactants and products apart; closed-shell steps only)

C/[CH:1]=[N:2]/C1(/[CH:3]=N/[CH3:4])CCCN1>>C[CH2:1][N:2]1[C@@]2(CCCN2)[C@H:3]1N=[CH2:4]
broken C4–H5; formed C1–H5, N2–C3
reaction energy +92 ± 3 kJ/mol

C/C=N/[C:1]1(/[CH:2]=N/C)NCC[CH2:3]1>>C/C=N/[C:1](NCC[CH3:3])=[C:2]=NC
broken C1–C3, C2–H4; formed C3–H4
reaction energy +122 ± 3 kJ/mol

C/C=N/C1(/C=N/C)C[CH2:1][CH2:2][NH:3]1>>C/C=N/C(/C=N/C)(C[CH3:1])[N:3]=[CH2:2]
broken C1–C2, N3–H4; formed C1–H4
reaction energy +74 ± 3 kJ/mol

C/C=N/[C:1]1(/C=N/C)[CH2:2]CC[NH:3]1>>C/C=N/[C:1](/C=N/C)=[N:3]/CC[CH3:2]
broken C1–C2, N3–H4; formed C2–H4
reaction energy +49 ± 3 kJ/mol


Cl[C@@:2]1([F:1])CCCS[C@H:3]1[Br:4]>>Cl[C@:2]1([Br:4])CCCS[C@@H:3]1[F:1]
broken F1–C2, C3–Br4; formed F1–C3, C2–Br4
reaction energy +16 ± 3 kJ/mol

F[C@@:1]1([Cl:2])[C@H](Br)SCC[CH2:3]1>>F[C:1]1=[CH:3]CCSC1Br.[ClH:2]
broken C1–Cl2, C3–H4; formed Cl2–H4
reaction energy +78 ± 3 kJ/mol

Cl[C@:2]1([F:1])[C@H](Br)SCC[CH2:3]1>>Cl[C:2]1=[CH:3]CCSC1Br.[FH:1]
broken F1–C2, C3–H4; formed F1–H4
reaction energy +58 ± 3 kJ/mol

Cl[C@@:2]1([F:1])CCCS[C@H:3]1Br>>Cl[C:2]1=[C:3](Br)SCCC1.[FH:1]
broken F1–C2, C3–H4; formed F1–H4
reaction energy +61 ± 3 kJ/mol

F[C@]1(Cl)C[CH2:1][CH2:2][S:3][C@H]1Br>>F[C@](Cl)(C[CH:1]=[CH2:2])[C@H](Br)[SH:3]
broken C1–H4, C2–S3; formed S3–H4
reaction energy +99 ± 3 kJ/mol


C/C(=[N:1]\C)[CH:2](S)CC(C)(C)C>>C/C([NH:1]C)=[C:2](\S)CC(C)(C)C
broken C2–H3; formed N1–H3
reaction energy +9 ± 3 kJ/mol

C/N=C(\C)[CH:1]([SH:2])[CH2:3]C(C)(C)C>>C/N=C(\C)[CH:1]=[S:2].CC(C)(C)[CH3:3]
broken C1–C3, S2–H4; formed C3–H4
reaction energy +74 ± 3 kJ/mol


C=C1[NH:1][NH:2][P:3]1C>>C=C1[NH:1][P:3]1(C)=[NH:2]
broken N1–N2; formed N1–P3
reaction energy -42 ± 2 kJ/mol

C=C1N[NH:1][P:2]1C>>C=C([NH+]=[NH:1])[P-:2]C
broken N1–P2
reaction energy +136 ± 9 kJ/mol

C=[C:1]1P(C)N[NH:2]1>>C=[C:1]=[P+](C)N[NH-:2]
broken C1–N2
reaction energy +193 ± 2 kJ/mol

CP1N[NH:3][C:2]1=[CH2:1]>>CP1N[N:3]2[CH2:1][CH:2]12
broken N3–H4; formed C1–N3, C2–H4
reaction energy +79 ± 2 kJ/mol

CP1[C:2](=[CH2:1])N[NH:3]1>>CP1[C:2]2([CH3:1])N[N:3]12
broken N3–H4; formed C1–H4, C2–N3
reaction energy +59 ± 2 kJ/mol


CC1O[CH:1]=[N:2]O1.C[C:3]1=C[NH:4]C1>>C[C@@H]1O[C@H:1]([C@@:3]2(C)C=[N:4]C2)[NH:2]O1
broken N4–H5; formed C1–C3, N2–H5
reaction energy -81 ± 3 kJ/mol

C1N[CH:4]=C1[CH3:3].CC1O[CH:1]=[N:2]O1>>C[C@H]1O[C@H:1]([C@H:4]2NCC2=[CH2:3])[NH:2]O1
broken C3–H5; formed C1–C4, N2–H5
reaction energy -45 ± 3 kJ/mol

CC1ON=[CH:1]O1.C[C:2]1=C[NH:3]C1>>C[C@@H]1ON=[C:1]([C@@:2]2(C)[CH-][NH2+:3]C2)O1
broken C1–H4; formed C1–C2, H4–N3
reaction energy +73 ± 3 kJ/mol


CC(F)(Cl)[CH:1]=S.CC1=[C-][S+]=[C:2]=C1C>>CC1=C(C)[C:2]([C@H:1]([S-])[C@](C)(F)Cl)=[S+][C]1
formed C1–C2
reaction energy -178 ± 9 kJ/mol

CC(F)(Cl)[CH:1]=[S:2].CC1=[C-][S+:3]=C=[C:4]1C>>CC1=C=[S:3]2#C[C@:4]1(C)[C@H:1]([C@](C)(F)Cl)[S:2]2
formed C1–C4, S2–S3
reaction energy +9 ± 4 kJ/mol

CC1=[C-:2][S+]=[C:3]=C1C.FC(Cl)(C=S)[CH3:1]>>CC1=C(C)[C@H:3]2S[C@@:2]12[CH2:1][C@](F)(Cl)C=S
broken C1–H4; formed C1–C2, H4–C3, C2–C3
reaction energy -250 ± 4 kJ/mol